Isomers by computed energy, kJ/mol (gas phase, electronic energies; best shapes found; ±2 kJ/mol)

isomer,energy
N/C=C1/C=CC1,0
C=CC=C=CN,15
C/C=C\C#CN,16
C=C/C=C\[C]N,88

isomer,energy
C[C@H](F)C[C@H](C#N)C=O,0
C[C@H](CF)[C@H](C#N)C=O,5
CC(CF)/C(C#N)=C\O,10
CC(CF)C(=C=N)C=O,77